Calculated reactions and barriers (gas phase, electronic energies; reactants and products apart; machine-learned potential, ±0.8 kcal/mol)

CC(=[O:3])[OH:4].CP(C)/[CH:1]=[CH:2]/C=O>>CC([O:3][CH:1](P(C)C)[CH2:2]C=O)=[O:4]
broken O4–H5; formed C1–O3, C2–H5
barrier 30.3 kcal/mol; ΔE -8.8 kcal/mol

CP(C)/[CH:1]=C/C=[O:2].O=C(O)[CH3:3]>>CP(C)[CH:1](/C=C\[OH:2])[CH2:3]C(=O)O
broken C3–H4; formed C1–C3, O2–H4
barrier 44.8 kcal/mol; ΔE -10.5 kcal/mol

CP(C)/[CH:1]=C/[CH:2]=O.C[C:3](O)=[O:4]>>CP(C)[C@@H:1](C=[C:2]=O)[O:4][C@H:3](C)O
broken C2–H5; formed C1–O4, H5–C3
barrier 61.2 kcal/mol; ΔE 17.1 kcal/mol

CP(C)/C=[CH:1]/C=O.C[C:2](=O)[OH:3]>>CP(C)/C=[C:1](/C=O)[C:2](C)=O.[OH2:3]
broken C1–H4, C2–O3; formed C1–C2, H4–O3
barrier 81.9 kcal/mol; ΔE 8.9 kcal/mol